Lowest calculated barriers found (electronic energies, gas phase; reactants and products apart; closed-shell steps only; from a machine-learned potential)

From CCC(Cl)=C=C(C)O

| product | barrier (eV) | reaction energy (eV) |
|---|---|---|
| CCC#CC(C)=O.Cl | 1.10 ± 0.02 | 0.32 ± 0.02 |
| CC/C(Cl)=C/C(C)=O | 1.79 ± 0.02 | -1.01 ± 0.02 |
| C=C.CC(O)C#CCl | 3.03 ± 0.02 | 1.80 ± 0.02 |
| C=C=C=C(Cl)CC.O | 3.64 ± 0.03 | 1.09 ± 0.02 |

---

From NCC1CCCSC1

| product | barrier (eV) | reaction energy (eV) |
|---|---|---|
| CCCC(C=S)CN | 3.48 ± 0.09 | 0.81 ± 0.02 |
| C1CCSCC1.C=N | 4.77 ± 0.03 | 0.98 ± 0.02 |

---

From C[C@@H]1NNCO[C@@](C)(Cl)O1

| product | barrier (eV) | reaction energy (eV) |
|---|---|---|
| C/C=N\NCOC(C)=O.Cl | 0.76 ± 0.03 | -0.11 ± 0.03 |
| C=C(Cl)OC(C)NNCO | 3.30 ± 0.03 | 0.92 ± 0.03 |
| C[C@@H]1N[C@H](N)O[C@@](C)(Cl)O1 | 4.41 ± 0.03 | -1.46 ± 0.03 |

---

From CCC#CCC.O=C1BNCO1

| product | barrier (eV) | reaction energy (eV) |
|---|---|---|
| CC/C=C(\CC)N1BC(=O)OC1 | 2.93 ± 0.04 | -1.44 ± 0.04 |